Lowest calculated barriers found (electronic energies, gas phase; reactants and products apart; closed-shell steps only; from a machine-learned potential)

Start: C/C=N/C1=C(N)CCO1
- CC/N=C1/OCCC1=N: barrier 36.6 ± 0.6 kcal/mol, energy change 0.1 ± 0.6 kcal/mol
- C[C@@H]1N=C2OCC[C@]21N: barrier 48.3 ± 0.7 kcal/mol, energy change 21.0 ± 0.6 kcal/mol
- C/C=N/C(=O)C1(N)CC1: barrier 51.8 ± 2.1 kcal/mol, energy change 0.5 ± 0.6 kcal/mol


Start: NC/C(=C/F)C(=O)OC[SiH3]
- NC/C(CF)=C1\OC[SiH2]O1: barrier 61.3 ± 0.7 kcal/mol, energy change -20.9 ± 0.7 kcal/mol


Start: C=C1CC1(O)P
- C=C1CC1=P.O: barrier 56.8 ± 0.4 kcal/mol, energy change 13.5 ± 0.4 kcal/mol
- OC1=C(CP)C1: barrier 60.7 ± 0.4 kcal/mol, energy change 9.8 ± 0.4 kcal/mol
- C=C1C=C1P.O: barrier 71.1 ± 0.5 kcal/mol, energy change 23.7 ± 0.4 kcal/mol


Start: CC1=CC(N)N1.Cc1cc(=N)cns1
- CC1=C[C@@](N)([C@@H]2C(C)=N[C@H]2N)C=NS1: barrier 29.8 ± 1.0 kcal/mol, energy change -21.2 ± 1.0 kcal/mol
- C=C1N[C@@H](N)[C@@H]1[C@]1(N)C=NSC(C)=C1: barrier 30.2 ± 1.0 kcal/mol, energy change -16.2 ± 1.0 kcal/mol
- CC1=N[C@@H](N)[C@@H]1[C@@]1(C)CC(=N)C=NS1: barrier 35.7 ± 1.0 kcal/mol, energy change -25.4 ± 1.0 kcal/mol


Start: ONC([SiH3])(Br)C#CF
- N=C(Br)C#CF.O[SiH3]: barrier 32.8 ± 0.6 kcal/mol, energy change -45.6 ± 0.6 kcal/mol
- ONC1(Br)[SiH2]/C1=C\F: barrier 46.2 ± 0.6 kcal/mol, energy change -15.6 ± 0.6 kcal/mol
- ONC(Br)=C=C(F)[SiH3]: barrier 48.2 ± 0.6 kcal/mol, energy change -14.1 ± 0.6 kcal/mol
- ONC(F)=C=C([SiH3])Br: barrier 54.7 ± 0.6 kcal/mol, energy change -18.6 ± 0.6 kcal/mol


Start: BrC1=NOO1.O/C=C/Br
- O=C=NBr.O[C@@H]1O[C@H]1Br: barrier 7.6 ± 0.8 kcal/mol, energy change -82.7 ± 0.6 kcal/mol
- O=C[C@@H](Br)[C@@]1(Br)NOO1: barrier 22.9 ± 0.6 kcal/mol, energy change -18.1 ± 0.6 kcal/mol
- O=C[C@@H](Br)[C@]1(Br)NOO1: barrier 23.0 ± 0.6 kcal/mol, energy change -18.5 ± 0.6 kcal/mol